Computed activation energies (gas phase, electronic energies; closed-shell steps only; machine-learned potential, ±0.03 eV)

**CC(C)(C)[C@H](CS)[C@H](N)ON**

| product | barrier (eV) | kind |
|---|---|---|
| CC(C)(C)C(C=N)CS.NO | 2.27 |  |